Easiest computed reactions found for C=C/C=C/N, by partner (gas phase, no zero-point energy; relative to separate molecules; ±0.6 kcal/mol)

- methyl azide → CN1N=NCC1/C=C/N (barrier 20 kcal/mol, reaction energy -25 kcal/mol)
- 1,3-butadiene → C=C[C@@H]1CCC=C[C@@H]1N (barrier 21 kcal/mol, reaction energy -34 kcal/mol)
- methanol → C=CCC(N)OC (barrier 47 kcal/mol, reaction energy -13 kcal/mol)
- pyrrole → C=C[C@@H](C=N)[C@H]1CC=CN1 (barrier 41 kcal/mol, reaction energy +4 kcal/mol)
- diazomethane → C=C[C@@H]1N=NC[C@H]1N (barrier 20 kcal/mol, reaction energy -27 kcal/mol)
- silane → C/C=C\C(N)[SiH3] (barrier 32 kcal/mol, reaction energy -20 kcal/mol)